Calculated reactions (gas phase, no zero-point energy; products apart; closed-shell steps only)

reactant: CC(C)C(C)(C)[CH2:1][CH2:2][SH:3]
product: CC(C)C(C)(C)[CH:1]=[CH2:2].[SH2:3]
bonds: broken C1-H4, C2-S3; formed S3-H4
barrier: 301 ± 3 kJ/mol
reaction energy: 84 ± 3 kJ/mol

reactant: CC(C)C(C)(C)[CH2:1][CH2:2][SH:3]
product: CC(C)C(C)(C)[CH3:1].[CH2:2]=[S:3]
bonds: broken C1-C2, S3-H4; formed C1-H4
barrier: 372 ± 3 kJ/mol
reaction energy: 107 ± 3 kJ/mol

reactant: CC(C)[C:1](C)([CH3:2])[CH2:3]CS
product: CC(C)[C:1](C)=[CH2:2].SC[CH3:3]
bonds: broken C1-C3, C2-H4; formed C3-H4
barrier: 464 ± 3 kJ/mol
reaction energy: 86 ± 3 kJ/mol

reactant: CC1(O)C[S:1][C:2]1(C)[CH3:3]
product: CC(O)(C[SH:1])[C:2](C)=[CH2:3]
bonds: broken S1-C2, C3-H4; formed S1-H4
barrier: 240 ± 9 kJ/mol
reaction energy: 31 ± 2 kJ/mol

reactant: C[C:1]1(O)[CH2:2][S:3][C:4]1(C)C
product: C[C:1](O)=[C:4](C)C.[CH2:2]=[S:3]
bonds: broken C1-C2, S3-C4
barrier: 250 ± 9 kJ/mol
reaction energy: 134 ± 3 kJ/mol

reactant: C[C:1]1(O)[CH2:2][S:3][C:4]1(C)C
product: C[C:1](O)=[CH2:2].C[C:4](C)=[S:3]
bonds: broken C1-C4, C2-S3
barrier: 286 ± 9 kJ/mol
reaction energy: 91 ± 3 kJ/mol

reactant: CC1(C)S[CH2:3][C:1]1(C)[OH:2]
product: CC1(C)S[CH:3]=[C:1]1C.[OH2:2]
bonds: broken C1-O2, C3-H4; formed O2-H4
barrier: 313 ± 2 kJ/mol
reaction energy: 74 ± 2 kJ/mol

reactant: C[C:1]1([OH:2])CS[C:3]1(C)C
product: C[C:1](CS[CH:3](C)C)=[O:2]
bonds: broken C1-C3, O2-H4; formed C3-H4
barrier: 328 ± 2 kJ/mol
reaction energy: -24 ± 2 kJ/mol

reactant: CC1(C)S[CH2:3][C:1]1(C)[OH:2]
product: CC(C)(S[CH3:3])[C:1](C)=[O:2]
bonds: broken C1-C3, O2-H4; formed C3-H4
barrier: 338 ± 2 kJ/mol
reaction energy: -31 ± 2 kJ/mol

reactant: CC1=C(CS)[CH:2](C)/C1=[N:1]/C
product: CC1=C([NH:1]C)[C:2](C)=C1CS
bonds: broken C2-H3; formed N1-H3
barrier: 365 ± 3 kJ/mol
reaction energy: 150 ± 3 kJ/mol

reactant: OC[C:4]#C[S:3][CH2:2][CH3:1]
product: OC[CH:4]=C=[S:3].[CH2:1]=[CH2:2]
bonds: broken C1-H5, C2-S3; formed C4-H5
barrier: 175 ± 2 kJ/mol
reaction energy: 57 ± 2 kJ/mol

reactant: C[CH2:1][S:2]C#[C:3]CO
product: C[CH2:1][C:3](=C=[S:2])CO
bonds: broken C1-S2; formed C1-C3
barrier: 251 ± 2 kJ/mol
reaction energy: -61 ± 2 kJ/mol

reactant: CCS[C:1]#C[CH2:2][OH:3]
product: CCS[C:1](=C=[CH2:2])[OH:3]
bonds: broken C2-O3; formed C1-O3
barrier: 287 ± 2 kJ/mol
reaction energy: -5 ± 2 kJ/mol

reactant: CCSC#[C:1][CH2:2][OH:3]
product: CCSC#[CH:1].[CH2:2]=[O:3]
bonds: broken C1-C2, O3-H4; formed C1-H4
barrier: 314 ± 2 kJ/mol
reaction energy: 87 ± 2 kJ/mol

reactant: CC1=[N:1][C:2]1(N)[OH:3]
product: CC(=[NH:1])[C:2](N)=[O:3]
bonds: broken N1-C2, O3-H4; formed N1-H4
barrier: 66 ± 2 kJ/mol
reaction energy: -189 ± 2 kJ/mol

reactant: C[C:1]1=N[C:2]1(N)[OH:3]
product: C/[CH:1]=N/[C:2](N)=[O:3]
bonds: broken C1-C2, O3-H4; formed C1-H4
barrier: 112 ± 2 kJ/mol
reaction energy: -183 ± 2 kJ/mol

reactant: C[C:1]1=N[C:2]1(N)[OH:3]
product: C[C:1]1([OH:3])N=[C:2]1N
bonds: broken C2-O3; formed C1-O3
barrier: 213 ± 2 kJ/mol
reaction energy: -17 ± 2 kJ/mol

reactant: CC1=N[C:1]1([NH2:2])[OH:3]
product: CC1=N[C:1]1=[NH:2].[OH2:3]
bonds: broken C1-O3, N2-H4; formed O3-H4
barrier: 257 ± 2 kJ/mol
reaction energy: 79 ± 2 kJ/mol

reactant: C=C(C)O/C(=[CH:3]/CC[CH:2]=[CH2:1])[NH2:4]
product: C=C(C)OC([CH:3]1CC[CH2:2][CH2:1]1)=[NH:4]
bonds: broken N4-H5; formed C1-C3, C2-H5
barrier: 181 ± 3 kJ/mol
reaction energy: -106 ± 3 kJ/mol

reactant: C=CCC/C=[C:1](\[NH2:2])[O:3]C(C)=[CH2:4]
product: C=CCCC=[C:1]=[NH:2].CC(=[O:3])[CH3:4]
bonds: broken C1-O3, N2-H5; formed C4-H5
barrier: 202 ± 3 kJ/mol
reaction energy: 49 ± 3 kJ/mol

reactant: C=C[CH2:1][CH2:2]/C=C(/OC(=C)C)[NH2:3]
product: C=C(C)OC(C=[CH2:2])=[NH:3].C=C[CH3:1]
bonds: broken C1-C2, N3-H4; formed C1-H4
barrier: 265 ± 9 kJ/mol
reaction energy: 56 ± 3 kJ/mol

reactant: CCN[C:1]1(C)[CH2:2]COC[O:3]1
product: CCN/[C:1](C)=[CH:2]/COC[OH:3]
bonds: broken C1-O3, C2-H4; formed O3-H4
barrier: 234 ± 3 kJ/mol
reaction energy: 49 ± 3 kJ/mol

reactant: CCN[C:1]1(C)[CH2:2][CH2:3][O:4][CH2:5][O:6]1
product: CCN[C:1](C)=[O:6].[CH2:2]=[CH2:3].[O:4]=[CH2:5]
bonds: broken C1-C2, C3-O4, C5-O6
barrier: 306 ± 3 kJ/mol
reaction energy: 100 ± 3 kJ/mol

reactant: CCNC1(C)OC[O:3][CH2:2][CH2:1]1
product: CCNC(C)(OC[OH:3])[CH:1]=[CH2:2]
bonds: broken C1-H4, C2-O3; formed O3-H4
barrier: 339 ± 3 kJ/mol
reaction energy: 60 ± 3 kJ/mol

reactant: CC[NH:1][C:2]1([CH3:3])CCOCO1
product: CC/[N:1]=[C:2]1\CCOCO1.[CH4:3]
bonds: broken N1-H4, C2-C3; formed C3-H4
barrier: 378 ± 9 kJ/mol
reaction energy: 59 ± 3 kJ/mol

reactant: CC[NH:1][C:2]1([CH3:3])CCOCO1
product: CC/[N:1]=[C:2]1/CCOCO1.[CH4:3]
bonds: broken N1-H4, C2-C3; formed C3-H4
barrier: 387 ± 3 kJ/mol
reaction energy: 44 ± 3 kJ/mol

reactant: C[C:1](CNCO)([OH:2])[Cl:3]
product: C[C:1](CNCO)=[O:2].[ClH:3]
bonds: broken C1-Cl3, O2-H4; formed Cl3-H4
barrier: 159 ± 2 kJ/mol
reaction energy: 52 ± 2 kJ/mol

reactant: CC(O)(Cl)C[NH:1][CH2:2][OH:3]
product: CC(O)(Cl)C[NH2:1].[CH2:2]=[O:3]
bonds: broken N1-C2, O3-H4; formed N1-H4
barrier: 192 ± 2 kJ/mol
reaction energy: 72 ± 2 kJ/mol

reactant: CC(O)(Cl)C[NH:1][CH2:2][OH:3]
product: CC(O)(Cl)C[N:1]=[CH2:2].[OH2:3]
bonds: broken N1-H4, C2-O3; formed O3-H4
barrier: 246 ± 2 kJ/mol
reaction energy: 56 ± 2 kJ/mol

reactant: OCNC[C:2](Cl)([CH3:1])[OH:3]
product: OCNC[C:2](Cl)=[CH2:1].[OH2:3]
bonds: broken C1-H4, C2-O3; formed O3-H4
barrier: 343 ± 2 kJ/mol
reaction energy: 101 ± 2 kJ/mol

reactant: C[C:1](Cl)([OH:2])[CH2:3]NCO
product: C/[C:1](Cl)=[CH:3]\NCO.[OH2:2]
bonds: broken C1-O2, C3-H4; formed O2-H4
barrier: 359 ± 2 kJ/mol
reaction energy: 86 ± 2 kJ/mol

reactant: C[C@H:1]([NH2:2])[C@@:3]1(C)CC[O:4][NH:5]1
product: C[C:3](CC[OH:4])=[NH:5].C[CH:1]=[NH:2]
bonds: broken C1-C3, N2-H6, O4-N5; formed O4-H6
barrier: 302 ± 9 kJ/mol
reaction energy: -54 ± 3 kJ/mol

reactant: C[C@H](N)[C@]1(C)N[O:3][CH2:2][CH2:1]1
product: C[C@H](N)[C@](C)(N[OH:3])[CH:1]=[CH2:2]
bonds: broken C1-H4, C2-O3; formed O3-H4
barrier: 366 ± 3 kJ/mol
reaction energy: 51 ± 3 kJ/mol

reactant: CC1(C)C(C)(C)[CH2:2][NH2+:3][BH-:1]1N
product: CC(C)(C(C)(C)[CH3:2])[B:1](N)[NH2:3]
bonds: broken B1-H4, C2-N3; formed C2-H4
barrier: 309 ± 3 kJ/mol
reaction energy: -134 ± 3 kJ/mol

reactant: CC[CH:4]([SiH2]C)/[N:3]=[N:2]\[CH2:1]C
product: CC[CH:4]([SiH2]C)[CH2:1]C.[N:2]#[N:3]
bonds: broken C1-N2, N3-C4; formed C1-C4
barrier: 187 ± 9 kJ/mol
reaction energy: -246 ± 3 kJ/mol

reactant: CC/[N:1]=N\[CH:2]([SiH2]C)[CH2:3][CH3:4]
product: CC[NH:1]/N=[CH:2]/[SiH2]C.[CH2:3]=[CH2:4]
bonds: broken C2-C3, C4-H5; formed N1-H5
barrier: 244 ± 3 kJ/mol
reaction energy: 77 ± 3 kJ/mol

reactant: C=C1OC[CH:1]([OH:2])[O:3]P1
product: C=C(OC[CH:1]=[O:2])P[OH:3]
bonds: broken C1-O3, O2-H4; formed O3-H4
barrier: 197 ± 2 kJ/mol
reaction energy: 31 ± 2 kJ/mol

reactant: C1O[C:2](=[CH2:1])POC1[OH:3]
product: C1O[C@@:2]2([CH3:1])PO[C@@H]1[O:3]2
bonds: broken O3-H4; formed C1-H4, C2-O3
barrier: 228 ± 2 kJ/mol
reaction energy: -33 ± 2 kJ/mol

reactant: C=[C:1]1[O:2]CC(O)O[PH:3]1
product: C=[C:1]=[P:3]OC(O)C[OH:2]
bonds: broken C1-O2, P3-H4; formed O2-H4
barrier: 277 ± 2 kJ/mol
reaction energy: 77 ± 2 kJ/mol

reactant: O[CH:2]1COC(=[CH2:1])[PH:4][O:3]1
product: O[C:2](COC([CH3:1])=[PH:4])=[O:3]
bonds: broken C2-H5, O3-P4; formed C1-H5
barrier: 297 ± 2 kJ/mol
reaction energy: -17 ± 2 kJ/mol

reactant: O[CH:4]1OPC(=[CH2:1])[O:2][CH2:3]1
product: O[C:4](OPC([CH3:1])=[O:2])=[CH2:3]
bonds: broken O2-C3, C4-H5; formed C1-H5
barrier: 299 ± 2 kJ/mol
reaction energy: -17 ± 2 kJ/mol

reactant: C=C1O[CH2:1][CH:2]([OH:3])OP1
product: C=C(O[CH3:1])PO[CH:2]=[O:3]
bonds: broken C1-C2, O3-H4; formed C1-H4
barrier: 377 ± 2 kJ/mol
reaction energy: -4 ± 2 kJ/mol